Substituent effects on [R]C#C with imidazole (addition), calculated (gas phase, no zero-point energy; relative to separate molecules; lowest routes found; ±0.8 kcal/mol)

R = fluoromethyl: C#CCF.c1c[nH]cn1 → C=C(CF)C1C=NC=N1

R,barrier / kcal/mol,reaction energy / kcal/mol
4-pyridyl,49,-20
aminomethyl,48,-21
2-thienyl,47,-21
phenyl,48,-20
isopropyl,48,-19
fluoromethyl,49,-24